Calculated reactions, lowest barriers found (electronic energies, gas phase; reactants and products apart; machine-learned potential, ±0.6 kcal/mol)

product, barrier, reaction energy (kcal/mol)

**ClCC1=NCC1.O=C(F)N1CS1**
OC(F)(N1CS1)N1CC/C1=C/Cl	29.6	-3.8
O[C@@](F)(N1CS1)[C@]1(CCl)CC=N1	46.8	-7.1

**CC1(N)CCNS1**
CC(=N)CCNS	44.9	9.6
C=C(N)CCNS	52.2	14.8
CC1=CCNS1.N	69.8	15.1
C=C1CCNS1.N	76.5	16.5
CCNSC(C)=N	100.2	4.6
C=NSC(C)(C)N	105.2	8.9

**C=C=CC(C)C.[N-]=[N+]=N**
CC(C)/C=C1\CN=NN1	21.9	-38.3
C=C1N=NNC1C(C)C	22.0	-39.8
CC(C)/C=C1\CNN=N1	22.1	-38.4
C=C1NN=NC1C(C)C	22.7	-40.9
CC(C)/C=C1/CN=NN1	25.7	-38.3
C=CC(N=[N+]=[N-])C(C)C	26.1	-30.2
CC(C)/C=C/CN=[N+]=[N-]	28.8	-29.8
CC(C)/C=C1/CN1N=N	44.3	6.5

**CC(C)=NC=S.CPC1=C(C)C1**
C/P=C1/CC1(C)SCN=C(C)C	18.4	-27.6
C=C1C[C@@]1(PC)[C@H](S)N=C(C)C	23.8	-24.1